COC(=O)/C=C/Br with 8 partners: lowest calculated barriers found (gas phase, no zero-point energy; relative to separate molecules; machine-learned potential, ±3 kJ/mol)

| partner | products | barrier (kJ/mol) | reaction energy (kJ/mol) |
|---|---|---|---|
| dimethylborane | COC(/C=C/Br)OB(C)C | 30 | -144 |
| nitrone | COC(=O)[C@@H]1CN(C)O[C@H]1Br | 46 | -140 |
| N,N-dimethylvinylamine | COC1=C[C@@H](Br)C[C@H](N(C)C)O1 | 79 | -72 |
| furan | COC(=O)[C@@H]1[C@@H](Br)[C@H]2C=C[C@@H]1O2 | 83 | -57 |
| hydrazoic acid | COC(=O)[C@@H]1N=NN[C@H]1Br | 85 | -100 |
| imidazole | COC(=O)[C@@H]1[C@@H](Br)[C@@H]2N=C[C@H]1N2 | 93 | -26 |
| vinyl alcohol | COC(=O)CC(Br)CC=O | 101 | -142 |
| methanethiol | COC(=O)CC(Br)SC | 199 | -103 |